Calculated reactions, lowest barriers found (gas phase, electronic energies; products apart; ±0.02 eV)

{
  "reactant": "N/C(O)=C/CCF",
  "reactions_ev": [
    {
      "product": "N.O=C=CCCF",
      "barrier": 1.67,
      "reaction_energy": 0.65,
      "type": "loss of ammonia"
    },
    {
      "product": "NC(=O)CCCF",
      "barrier": 2.03,
      "reaction_energy": -1.02,
      "type": "[1,3] hydrogen shift"
    },
    {
      "product": "C=C/C=C(/N)O.F",
      "barrier": 2.34,
      "reaction_energy": 0.36,
      "type": "loss of hydrogen fluoride"
    },
    {
      "product": "NC(=O)/C=C\\CF.[H][H]",
      "barrier": 2.44,
      "reaction_energy": 0.56,
      "type": "loss of hydrogen"
    },
    {
      "product": "N=C(O)CCCF",
      "barrier": 2.62,
      "reaction_energy": -0.55,
      "type": "[1,3] hydrogen shift"
    },
    {
      "product": "C=CC(N)=O.CF",
      "barrier": 2.75,
      "reaction_energy": 0.14,
      "type": "loss of fluoromethane"
    },
    {
      "product": "N=C=CCCF.O",
      "barrier": 2.86,
      "reaction_energy": 1.03,
      "type": "loss of water"
    }
  ]
}

{
  "reactant": "CC(CC#CN)C(O)O",
  "reactions_ev": [
    {
      "product": "CC(C=O)CC#CN.O",
      "barrier": 2.02,
      "reaction_energy": 0.45,
      "type": "loss of water"
    },
    {
      "product": "C[C@H]1C/C(=C\\N)O[C@H]1O",
      "barrier": 2.49,
      "reaction_energy": -1.12
    },
    {
      "product": "CC(CC=C=N)C(O)O",
      "barrier": 3.23,
      "reaction_energy": -0.5
    },
    {
      "product": "CCCC#CN.O=CO",
      "barrier": 3.63,
      "reaction_energy": 0.1,
      "type": "loss of formic acid"
    }
  ]
}